Ring opening, calculated (gas phase, no zero-point energy; closed-shell steps only; machine-learned potential)

(barrier, reaction energy; eV)
CCC1=CCC1=S>>C=CC(=C=S)CC  1.36 ± 0.02  -0.01 ± 0.02
C=C(C)C[C@@H]1O[C@H](C)CCS1>>C=C(C)C/C=[O+]/C(C)CC[S-]  2.83 ± 0.03  2.74 ± 0.03
COCN1SN1C>>CN=S=NCOC  1.70 ± 0.02  -0.82 ± 0.02
CCSCC1N=NP1C>>CCSC/C=N/N=P/C  0.84 ± 0.03  -0.24 ± 0.03
CC1(OO)C(O)=C1ON=O>>C/C(OO)=C(/[C]O)ON=O  1.11 ± 0.03  0.39 ± 0.03
CC(=O)OC[CH+]C1CO1>>C=[O+]/C=C/COC(C)=O  0.44 ± 0.02  -0.81 ± 0.02
[O-]C1=NC2=N[S+]12>>O=C=NC1=NS1  0.34 ± 0.02  -0.94 ± 0.02
CSCC1O/C1=C\N>>CSC/C=C(\[O-])C=[NH2+]  1.16 ± 0.09  -0.74 ± 0.02
ClC1=NC=NPC1>>C=C(Cl)/N=C\N=P  1.35 ± 0.02  1.34 ± 0.02
CC1SC(Br)=C1N1ON1C>>C/C=C(/C(=S)Br)N1ON1C  1.11 ± 0.03  0.08 ± 0.03
C=C/C=N/N=C(/Br)C1C=NC1>>C=C/C=N/N=C(Br)\C=C\N=C  1.26 ± 0.03  -0.41 ± 0.03
C=C(O)C1(C)CN1>>C=[NH+][C-](C)C(=C)O  1.98 ± 0.02  0.62 ± 0.02
CC1=CC2(N)NN12>>Cc1cc(N)[nH]n1  0.40 ± 0.02  -3.20 ± 0.02
C=C(CC)C1CN1>>C=[NH+][CH-]C(=C)CC  1.66 ± 0.02  0.64 ± 0.02